Calculated start, saddle point and product (gas phase, no zero-point energy; from a machine-learned potential, ±2 kJ/mol)

CC(F)ON=C=S → CC(=O)F.N#CS

Reactant (Å):
C 1.16 1.14 0.72
C 0.31 0.13 0.01
F 0.74 -1.14 0.31
O -0.99 0.29 0.50
N -1.93 -0.46 -0.20
C -1.70 -1.37 -0.99
S -1.65 -2.53 -2.02
H 0.82 2.14 0.48
H 1.10 0.98 1.79
H 2.20 1.02 0.40
H 0.32 0.22 -1.07

Transition state (Å), 99 kJ/mol above it:
C 1.24 1.11 0.26
C 0.27 -0.08 0.31
F 0.90 -1.17 0.89
O -0.85 0.25 0.90
N -2.48 -0.78 0.32
C -2.04 -1.15 -0.73
S -1.15 -1.48 -2.01
H 0.78 1.92 -0.29
H 1.46 1.42 1.28
H 2.15 0.78 -0.23
H 0.10 -0.40 -0.78

Product (Å), at -211 kJ/mol:
C 1.74 1.56 0.96
C 0.96 0.43 0.38
F 1.22 -0.72 1.02
O 0.21 0.44 -0.54
N -3.92 -1.93 -0.42
C -3.00 -1.89 -1.12
S -1.69 -1.89 -2.20
H 1.47 2.48 0.46
H 1.54 1.63 2.03
H 2.80 1.35 0.84
H -0.96 -1.03 -1.48

Bond lengths, start to saddle to product (Å; atoms in order): C2–H11 1.09, 1.15, 3.04; O4–N5 1.39, 2.01, 4.77; S7–H11 3.51, 2.06, 1.34